Ring closure (ring of 5), calculated barrier and reaction energy (gas phase, no zero-point energy; from a machine-learned potential, ±0.6 kcal/mol)

barrier, reaction energy in kcal/mol
[N-]=[N+]=N/C=C\C(N)=O → NC(=O)C1C=NN=N1: 35, -5
CC(=O)/C=C/N=[N+]=[N-] → CC(=O)C1C=NN=N1: 32, -2
COc1ccc(/C=C/N=[N+]=[N-])cc1 → COc1ccc(C2C=NN=N2)cc1: 30, -4
[N-]=[N+]=N/C=C/c1ccc(C(F)(F)F)cc1 → FC(F)(F)c1ccc(C2C=NN=N2)cc1: 30, -3
[N-]=[N+]=N/C=C/C(=O)O → O=C(O)C1C=NN=N1: 34, +2
[N-]=[N+]=N/C=C\CCO → OCCC1C=NN=N1: 38, -8